Computed barriers and reaction energies (electronic energies, gas phase; relative to separate molecules; from a machine-learned potential, ±2 kJ/mol)

C1[SiH2:1][PH:2]1.CCN[N:4]=[CH2:3]>>CCN[N:4]1[SiH2:1]C[PH:2][CH2:3]1
broken Si1–P2; formed Si1–N4, P2–C3
barrier 67 kJ/mol   energy change -195 kJ/mol

C1P[SiH2:1]1.CCN[N:3]=[CH2:2]>>CCN[N:3]([SiH:1]1CP1)[CH3:2]
broken Si1–H4; formed Si1–N3, H4–C2
barrier 227 kJ/mol   energy change -133 kJ/mol

CCNN=[CH2:3].P1[CH2:1][SiH2:2]1>>CCN/N=[CH:3]/[SiH2:2]P[CH3:1]
broken C1–Si2, C3–H4; formed C1–H4, Si2–C3
barrier 241 kJ/mol   energy change -123 kJ/mol